[R]COC with isoprene (addition): computed barriers for 5 substituents R (electronic energies, gas phase; relative to separate molecules; closed-shell steps only; lowest routes found)

R = bromo: C=CC(=C)C.COCBr → C/C=C(/C)CCOCBr

barrier, reaction energy (kcal/mol)
R = bromo, 53 ± 2, -23 ± 1
R = 2-furyl, 57 ± 2, -23 ± 1
R = H, 53 ± 2, -23 ± 1
R = fluoro, 52 ± 2, -23 ± 1
R = mercapto, 52 ± 2, -22 ± 1